Calculated reactions, lowest barriers found (gas phase, no zero-point energy; products apart; from a machine-learned potential, ±0.5 kcal/mol)

# C/C=C(\CC)OCO
- C=O.CCC(=O)CC: ΔE = 3 kcal/mol, barrier 34 kcal/mol  (loss of formaldehyde)
- C/C=C(/O)CC.C=O: ΔE = 15 kcal/mol, barrier 49 kcal/mol  (loss of formaldehyde)
- CC[C@@H]1OCO[C@H]1C: ΔE = -8 kcal/mol, barrier 72 kcal/mol
- CC#CCC.OCO: ΔE = 27 kcal/mol, barrier 82 kcal/mol